Calculated reactions (gas phase, no zero-point energy; relative to separate molecules; closed-shell steps only)

**C=C(S/C=C\N)C(C)(O)CO**

| product | barrier (kJ/mol) |
|---|---|
| C/C(O)=C(\C)S/C=C\N.C=O | 147 ± 3 |
| C=C(SCC=N)C(C)(O)CO | 178 ± 3 |
| C=CC(C)(O)CO.N=CC=S | 243 ± 3 |
| C=C1S[C@@H](CN)O[C@]1(C)CO | 278 ± 3 |
| C#CC(C)(O)CO.NCC=S | 278 ± 3 |
| C[C@@]1(CO)O[C@]1(C)S/C=C\N | 293 ± 3 |

**O=NC(S)(Cl)OCO**

| product | barrier (kJ/mol) |
|---|---|
| O=[NH+]C([S-])(Cl)OCO | 104 ± 2 |
| Cl.O=NC(=S)OCO | 137 ± 2 |
| C=O.O=NC(=O)Cl.S | 160 ± 2 |
| OCOC1(Cl)SN1O | 165 ± 9 |
| O=NC(=S)Cl.OCO | 176 ± 2 |
| O/N=C(/S)Cl.O=CO | 176 ± 2 |
| C=O.O=NC(O)(S)Cl | 208 ± 2 |

**C[C@@]1(CO)N[C@H]1SS**

| product | barrier (kJ/mol) |
|---|---|
| CC1(CO)C=N1.SS | 287 ± 2 |
| C=C(CO)C(N)SS | 291 ± 2 |

**CB(S)CCN.O=C1C=C(Cl)C1**

| product | barrier (kJ/mol) |
|---|---|
| CB(S)CC[NH2+]C1(Cl)C=C([O-])C1 | 64 ± 4 |
| C=C(Cl)/C=C(/[O-])[NH2+]CCB(C)S | 112 ± 4 |
| C=C(Cl)CC(=O)NCCB(C)S | 159 ± 4 |

**CC1(C#CC#N)OCP1**

| product | barrier (kJ/mol) |
|---|---|
| C=O.CC(=P)C#CC#N | 213 ± 9 |
| C/C(C#CC#N)=P\CO | 257 ± 3 |

**CC(=O)OCOC(C)=O**

| product | barrier (kJ/mol) |
|---|---|
| C=O.CC(=O)OC(C)=O | 173 ± 2 |
| C[C@]12OCO[C@](C)(O1)O2 | 243 ± 2 |
| CC(=O)OC1(C)OCO1 | 277 ± 2 |
| C=C=O.CC(=O)OCO | 315 ± 2 |
| C=C(O)OCOC(C)=O | 316 ± 2 |
| CC(=O)CC(=O)OCO | 383 ± 2 |
| CC1(C)OCOC(=O)O1 | 403 ± 2 |
| C[C@@]12OCO[C@@H](CO1)O2 | 419 ± 2 |
| COCOC(C)=O.[C-]#[O+] | 498 ± 2 |

**CC1=C[C@@H](C)[C@@]1([SiH3])C#N**

| product | barrier (kJ/mol) |
|---|---|
| C/C=C\C(C)=C(/[SiH3])C#N | 138 ± 3 |
| C=C=CC(C)C([SiH3])=C=N | 280 ± 3 |

**COC/N=C1\CCC(N)=NO1**

| product | barrier (kJ/mol) |
|---|---|
| COC/N=C1\CCC(=N)NO1 | 216 ± 3 |
| C=NC1CCC(N)=NO1.C=O | 225 ± 3 |
| COCN=C=CC/C(N)=N\O | 341 ± 3 |
| CC/C(=N\COC)ON=C=N | 447 ± 3 |